Easiest reactions found, calculated (gas phase, electronic energies; relative to separate molecules; products apart, ions in contact; closed-shell steps only)

Reactions of C=CC[C@H]1O[C@H]1OC(C)=O
1. C=CCC(C=O)OC(C)=O; activation energy 35.5 ± 0.4 kcal/mol; reaction energy -17.9 ± 0.4 kcal/mol
2. C=CCC(=O)COC(C)=O; activation energy 60.5 ± 0.4 kcal/mol; reaction energy -21.7 ± 0.4 kcal/mol
3. C=CCCC(=O)OC(C)=O; activation energy 66.3 ± 2.1 kcal/mol; reaction energy -30.2 ± 0.4 kcal/mol
4. C=CC[C@H]1O[C@H]1OC(=C)O; activation energy 75.0 ± 0.4 kcal/mol; reaction energy 25.4 ± 0.4 kcal/mol  ([1,3] hydrogen shift)
Reactions of CS(=O)(=O)[C@H]1O[C@@H]1O
1. CS(=O)(=O)C(O)C=O; activation energy 35.3 ± 0.6 kcal/mol; reaction energy -18.7 ± 0.6 kcal/mol
2. CS(=O)(O)=COC=O; activation energy 57.4 ± 0.6 kcal/mol; reaction energy 21.0 ± 0.6 kcal/mol
3. CS(=O)(=O)CC(=O)O; activation energy 62.1 ± 2.1 kcal/mol; reaction energy -43.2 ± 0.6 kcal/mol
4. C=S(=O)(O)C1OC1O; activation energy 63.8 ± 0.6 kcal/mol; reaction energy 45.2 ± 0.6 kcal/mol  ([1,3] hydrogen shift)
5. CS(=O)(O)=C1OC1O; activation energy 65.7 ± 0.6 kcal/mol; reaction energy 57.8 ± 0.6 kcal/mol  ([1,3] hydrogen shift)
Reactions of B[C@]1(N=C)NO[C@]1(F)OCO
1. B[C@]1(N=C)NO[C@@]1(O)F.C=O; activation energy 52.1 ± 0.8 kcal/mol; reaction energy 15.4 ± 0.8 kcal/mol  (loss of formaldehyde)
Reactions of C[C@H]1CO[C@]1(Cl)CN
1. CC1CO/C1=C\N.Cl; activation energy 37.4 ± 0.6 kcal/mol; reaction energy 20.3 ± 0.6 kcal/mol  (loss of hydrogen chloride)
2. CC(CCl)C(=O)CN; activation energy 62.0 ± 0.6 kcal/mol; reaction energy -17.1 ± 0.6 kcal/mol
3. C=CC.NCC(=O)Cl; activation energy 63.6 ± 0.6 kcal/mol; reaction energy 1.2 ± 0.6 kcal/mol  (retro-[2+2] cycloaddition)
4. C/C=C(\Cl)CN.C=O; activation energy 65.0 ± 0.6 kcal/mol; reaction energy 16.4 ± 0.6 kcal/mol  (retro-[2+2] cycloaddition)
5. CC1=C(CN)[OH+]C1.[Cl-]; activation energy 93.8 ± 0.6 kcal/mol; reaction energy 64.4 ± 0.6 kcal/mol  (loss of chloride)
Reactions of Clc1ccc(C2CO2)cc1.O
1. OCC(O)c1ccc(Cl)cc1; activation energy 51.7 ± 0.8 kcal/mol; reaction energy -24.9 ± 0.8 kcal/mol
2. O[C@H]1CC(Cl)=CC=C1[C@H]1CO1; activation energy 71.4 ± 0.8 kcal/mol; reaction energy 18.9 ± 0.8 kcal/mol  (addition)
3. O[C@H]1CC(Cl)=CC=C1[C@@H]1CO1; activation energy 71.9 ± 0.8 kcal/mol; reaction energy 17.7 ± 0.8 kcal/mol  (addition)
4. O[C@H]1CC([C@@H]2CO2)=CC=C1Cl; activation energy 72.2 ± 0.8 kcal/mol; reaction energy 18.9 ± 0.8 kcal/mol  (addition)
5. O[C@H]1C=C(Cl)C=C[C@@H]1[C@@H]1CO1; activation energy 72.4 ± 0.8 kcal/mol; reaction energy 22.4 ± 0.8 kcal/mol  (addition)
6. O[C@]1([C@@H]2CO2)C=CC(Cl)=CC1; activation energy 72.7 ± 0.8 kcal/mol; reaction energy 19.8 ± 0.8 kcal/mol  (addition)
7. O[C@H]1C=C([C@H]2CO2)C=C[C@@H]1Cl; activation energy 75.9 ± 0.8 kcal/mol; reaction energy 21.1 ± 0.8 kcal/mol  (addition)
Reactions of C=CCN(C)F.NC(=O)c1nc(=S)oo1
1. CN(F)/C=C/CC(N)(O)c1nc(=S)oo1; activation energy 40.9 ± 1.1 kcal/mol; reaction energy -3.8 ± 1.1 kcal/mol  (addition)
2. CC(CN(C)F)OC(=N)c1nc(=S)oo1; activation energy 51.2 ± 1.1 kcal/mol; reaction energy -7.4 ± 1.1 kcal/mol  (addition)
Reactions of COC(=O)C1CO1.S
1. CO[C@](O)(S)[C@@H]1CO1; activation energy 37.7 ± 0.6 kcal/mol; reaction energy 4.1 ± 0.6 kcal/mol  (addition)
2. CO.O=C(S)C1CO1; activation energy 44.1 ± 0.6 kcal/mol; reaction energy 8.9 ± 0.6 kcal/mol
Reactions of FC(F)(F)[C@H]1O[C@@H]1c1ccccc1
1. O=C(Cc1ccccc1)C(F)(F)F; activation energy 58.5 ± 2.2 kcal/mol; reaction energy -17.5 ± 0.9 kcal/mol
2. O=C(/C=C1/C=CC=CC1)C(F)(F)F; activation energy 67.4 ± 0.9 kcal/mol; reaction energy 6.2 ± 0.9 kcal/mol
Reactions of C1=CONC=N1
1. N=C/N=C\C=O; activation energy 13.5 ± 0.6 kcal/mol; reaction energy -32.0 ± 0.4 kcal/mol  (ring opening)
2. C1=NC=NOC1; activation energy 42.6 ± 0.4 kcal/mol; reaction energy -8.4 ± 0.4 kcal/mol  ([1,5] hydrogen shift)
Reactions of CC1(F)CCOCC1
1. C=C1CCOCC1.F; activation energy 55.8 ± 0.6 kcal/mol; reaction energy 18.9 ± 0.6 kcal/mol  (loss of hydrogen fluoride)
2. CC1=CCOCC1.F; activation energy 62.9 ± 0.6 kcal/mol; reaction energy 17.7 ± 0.6 kcal/mol  (loss of hydrogen fluoride)
3. C=CC(C)(F)CCO; activation energy 79.8 ± 0.6 kcal/mol; reaction energy 15.0 ± 0.6 kcal/mol
4. CCC(C)(F)CC=O; activation energy 92.6 ± 2.1 kcal/mol; reaction energy 2.5 ± 0.6 kcal/mol
5. C[C@H]1OCC[C@]1(C)F; activation energy 108.1 ± 0.6 kcal/mol; reaction energy 2.6 ± 0.6 kcal/mol
Reactions of CC(=C=S)OCCO[SiH2]CS
1. C[C@]1(C=S)OCCO[Si@@H]1CS; activation energy 14.3 ± 0.8 kcal/mol; reaction energy -29.1 ± 0.8 kcal/mol
2. CC#CS.O=CCO[SiH2]CS; activation energy 50.5 ± 0.8 kcal/mol; reaction energy 15.6 ± 0.8 kcal/mol
3. CC(=C=S)OCCO[SiH](C)S; activation energy 68.8 ± 0.8 kcal/mol; reaction energy -30.4 ± 0.8 kcal/mol
Reactions of NC(=O)[C@H]1O[C@H]1Br
1. NC(=O)C(Br)C=O; activation energy 42.4 ± 0.7 kcal/mol; reaction energy -19.0 ± 0.5 kcal/mol
2. N=C(O)[C@H]1O[C@H]1Br; activation energy 48.5 ± 0.5 kcal/mol; reaction energy 12.6 ± 0.5 kcal/mol  ([1,3] hydrogen shift)
3. NC(=O)C(=O)CBr; activation energy 57.6 ± 2.1 kcal/mol; reaction energy -23.9 ± 0.5 kcal/mol
4. Br.O=CC1NC1=O; activation energy 58.2 ± 0.5 kcal/mol; reaction energy 30.6 ± 0.6 kcal/mol  (loss of hydrogen bromide)
5. N/C(O)=C1\OC1Br; activation energy 65.1 ± 0.5 kcal/mol; reaction energy 38.6 ± 0.5 kcal/mol  ([1,3] hydrogen shift)